Calculated relative energies of isomers, eV (gas phase, electronic energies; best shapes found)

| isomer | energy |
|---|---|
| NCN1C(=O)CCCC1=O | 0.00 |
| NC/N=C1/CCCC(=O)O1 | 1.06 ± 0.03 |
| N/C=N/C(=O)CCCC=O | 1.15 ± 0.03 |
| NCNC(=O)CCC=C=O | 1.51 ± 0.03 |
| N/C=N/[C@]12CCC[C@@]1(O)O2 | 1.76 ± 0.03 |
| NC/N=C1/CCC=C(O)O1 | 1.86 ± 0.03 |

| isomer | energy |
|---|---|
| C#CC1(C)CC1 | 0.00 |
| CC=C=C1CC1 | 0.42 ± 0.01 |
| C=C1[C@H]2C[C@@]12C | 0.46 ± 0.01 |
| C=C1CC12CC2 | 0.59 ± 0.01 |
| CC1=C=CCC1 | 1.03 ± 0.09 |